Calculated reactions, lowest barriers found (gas phase, no zero-point energy; products apart, ions in contact; closed-shell steps only; machine-learned potential)

From CNN=C=O
1. C=[NH+]/N=C/[O-]; activation energy 41 ± 1 kcal/mol   ΔE 15 ± 1 kcal/mol  ([1,4] hydrogen shift)
2. C=N.N#CO; activation energy 49 ± 1 kcal/mol   ΔE 11 ± 1 kcal/mol
3. CN1NC1=O; activation energy 54 ± 1 kcal/mol   ΔE 18 ± 1 kcal/mol
4. C=N.N=C=O; activation energy 66 ± 1 kcal/mol   ΔE -14 ± 1 kcal/mol  (loss of isocyanic acid)


From CC(=O)ONC1CNC1
1. C=NCC=N.CC(=O)O; activation energy 43 ± 1 kcal/mol   ΔE -30 ± 1 kcal/mol  (loss of acetic acid)
2. CC(=O)O.N=C1CNC1; activation energy 44 ± 1 kcal/mol   ΔE -24 ± 1 kcal/mol  (loss of acetic acid)
3. CC(=O)OCNCC=N; activation energy 52 ± 1 kcal/mol   ΔE -43 ± 1 kcal/mol
4. C=[NH+]CC=N.CC(=O)[O-]; activation energy 60 ± 2 kcal/mol   ΔE 47 ± 2 kcal/mol


From C#CN(CC)CF
1. C=C.C=C=NCF; activation energy 50 ± 1 kcal/mol   ΔE 10 ± 1 kcal/mol  (loss of ethylene)
2. C#CN=C.CCF; activation energy 82 ± 1 kcal/mol   ΔE 21 ± 1 kcal/mol


From OC1N=CC/C1=C/S
1. O.S=CC1=CN=CC1; activation energy 31 ± 1 kcal/mol   ΔE 6 ± 1 kcal/mol  (loss of water)
2. N=CC/C(C=O)=C/S; activation energy 52 ± 1 kcal/mol   ΔE 6 ± 1 kcal/mol
3. OC1[NH+]=CC/C1=C/[S-]; activation energy 59 ± 1 kcal/mol   ΔE 26 ± 1 kcal/mol  ([1,5] hydrogen shift)
4. O[C@H]1N=CC[C@@H]1C=S; activation energy 60 ± 1 kcal/mol   ΔE 0 ± 1 kcal/mol  ([1,3] hydrogen shift)
5. O.S/C=C1/C=CN=C1; activation energy 62 ± 1 kcal/mol   ΔE 9 ± 1 kcal/mol  (loss of water)
6. N=CC/C(C=S)=C\O; activation energy 71 ± 1 kcal/mol   ΔE 8 ± 1 kcal/mol